Calculated relative energies of isomers, kcal/mol (gas phase, no zero-point energy; best shapes found; ±0.5 kcal/mol)

| isomer | energy |
|---|---|
| CC(=O)C1C=CCCC1 | 0.0 |
| C=C1O[C@@H]2CCC[C@H]1C2 | 2.5 |
| C/C(O)=C1/C=CCCC1 | 6.3 |
| C=C(O)C1C=CCCC1 | 11.7 |
| C[C@@]1(O)[C@@H]2C=CCC[C@@H]21 | 20.1 |

---

| isomer | energy |
|---|---|
| BrC1CNC2(CC2)C1 | 0.0 |
| CNC1(/C=C/Br)CC1 | 18.8 |
| CN1C(CBr)C12CC2 | 33.3 |

---

| isomer | energy |
|---|---|
| O=C(O)[C@@H]1C=CCC[C@H]1Br | 0.0 |
| OC(O)=C1C=CCCC1Br | 18.5 |
| OC(O)=C/C=C\C/C=C\Br | 44.2 |

---

| isomer | energy |
|---|---|
| COCOCC#N | 0.0 |
| COCC(=N)C=O | 0.1 |
| COC(C#N)OC | 2.3 |
| COC1OCC1=N | 16.7 |
| C=[O+][CH-]C(=N)CO | 47.5 |

---

| isomer | energy |
|---|---|
| [SiH3]OCCC1CC=CCC1 | 0.0 |
| OCC[C@@H]1CCC=C[C@H]1[SiH3] | 24.1 |
| OC/C=C\CC/C=C\C[SiH3] | 44.9 |

---

| isomer | energy |
|---|---|
| CP1COCS1 | 0.0 |
| CPCSC=O | 7.5 |
| CPCOC=S | 20.1 |